Calculated reaction energies (gas phase, no zero-point energy; closed-shell steps only; ±0.5 kcal/mol)

CS/[N:2]=C(\Br)[CH2:1]C → CS[NH:2]/C(Br)=[CH:1]/C ([1,3] hydrogen shift): broken C1–H3; formed N2–H3; ΔE 12.8 kcal/mol